Calculated reactions (gas phase, electronic energies; from a machine-learned potential, ±0.6 kcal/mol)

{
  "reactant": "CCC(=O)OC(Cl)(Cl)Cl",
  "reactions_kcal_mol": [
    {
      "product": "CCC(=O)Cl.O=C(Cl)Cl",
      "barrier": 30.9
    }
  ]
}

---

{
  "reactant": "C=N[C@@H](C)N1C[C@@H]1C",
  "reactions_kcal_mol": [
    {
      "product": "C/C=N/C.CC1=NC1",
      "barrier": 47.8
    },
    {
      "product": "C=NC(C)C/N=C\\C",
      "barrier": 57.0
    },
    {
      "product": "C=NCC(C)/N=C/C",
      "barrier": 59.8
    },
    {
      "product": "C=CCNC(C)N=C",
      "barrier": 70.2
    }
  ]
}